Lowest calculated barriers found (gas phase, electronic energies; reactants and products apart; closed-shell steps only; ±3 kJ/mol)

Start: CC(S)(CF)ONC[SiH3]

| product | barrier (kJ/mol) | reaction energy (kJ/mol) |
|---|---|---|
| C=N.CC(S)(CF)O[SiH3] | 147 | -165 |
| C=N[SiH3].CC(O)(S)CF | 164 | -113 |
| CC(=S)CF.ONC[SiH3] | 174 | 77 |
| CC(O)(S)CF.N=C[SiH3] | 236 | -66 |
| C=C(S)CF.ONC[SiH3] | 270 | 93 |

Start: N#CC(N)NO.SCC1CS1

| product | barrier (kJ/mol) | reaction energy (kJ/mol) |
|---|---|---|
| N#CC(N)[NH+](O)C(C[S-])CS | 167 | 44 |
| N=C(SC[C@H]1CS1)[C@@H](N)NO | 199 | -49 |
| N=C(SC[C@H]1CS1)[C@H](N)NO | 203 | -49 |

Start: C[C@H]1P2CC[Si@]1(C)CS2

| product | barrier (kJ/mol) | reaction energy (kJ/mol) |
|---|---|---|
| C[C@H]1P=CC[Si@]1(C)CS | 277 | 128 |
| CC1=PCC[Si]1(C)CS | 293 | 111 |
| CSP1CC[Si](C)=C1C | 355 | 174 |
| C=CP1CC[SiH](C)CS1 | 357 | 117 |
| C=[Si]1CCP(CC)SC1 | 364 | 199 |
| CCP1CC[Si](C)=CS1 | 379 | 184 |
| C=[Si]1CCP(SC)C1C | 385 | 202 |
| CCP1CC=[Si](C)CS1 | 390 | 192 |
| CSP1CC=[Si](C)C1C | 392 | 203 |